Computed reactions, easiest found (gas phase, no zero-point energy; reactants and products apart; closed-shell steps only)

reactant: CC1=CC1OCCF
product: CC1=CC1.O=CCF
barrier: 43 ± 1 kcal/mol
reaction energy: +12 ± 1 kcal/mol

reactant: CC1=CC1OCCF
product: CC1C=C1.O=CCF
barrier: 48 ± 1 kcal/mol
reaction energy: +16 ± 1 kcal/mol

reactant: CC1=CC1OCCF
product: CC1(OCCF)C=C1
barrier: 49 ± 1 kcal/mol
reaction energy: +3 ± 1 kcal/mol

reactant: CC1=CC1OCCF
product: C=C1C=C1.OCCF
barrier: 61 ± 1 kcal/mol
reaction energy: +26 ± 1 kcal/mol

reactant: CC1=CC1OCCF
product: C=COC1C=C1C.F
barrier: 63 ± 1 kcal/mol
reaction energy: +7 ± 1 kcal/mol

reactant: CC1=CC1OCCF
product: C[C@@]12CCO[C@@H]1[C@@H]2F
barrier: 78 ± 1 kcal/mol
reaction energy: -33 ± 1 kcal/mol

---

reactant: CC(=S)C1(N)OCC[SiH2]1
product: C[C@@]1(S)N[C@@]12OCC[SiH2]2
barrier: 45 ± 1 kcal/mol
reaction energy: +17 ± 1 kcal/mol

reactant: CC(=S)C1(N)OCC[SiH2]1
product: C/C(S)=C(/N)[SiH2]CC=O
barrier: 57 ± 1 kcal/mol
reaction energy: -5 ± 1 kcal/mol

reactant: CC(=S)C1(N)OCC[SiH2]1
product: CC(=S)C1([NH3+])OCC[SiH-]1
barrier: 58 ± 1 kcal/mol
reaction energy: +37 ± 1 kcal/mol

reactant: CC(=S)C1(N)OCC[SiH2]1
product: C=C(S)C1(N)OCC[SiH2]1
barrier: 62 ± 1 kcal/mol
reaction energy: +5 ± 1 kcal/mol

reactant: CC(=S)C1(N)OCC[SiH2]1
product: CC(=S)/C(N)=[SiH]\CCO
barrier: 74 ± 1 kcal/mol
reaction energy: +21 ± 1 kcal/mol

reactant: CC(=S)C1(N)OCC[SiH2]1
product: C=C[SiH2]C(N)(O)C(C)=S
barrier: 76 ± 1 kcal/mol
reaction energy: +7 ± 1 kcal/mol

---

reactant: C=C(C(=N)OC)C(C)(F)CC
product: C=C(CC)C(=C)C(=N)OC.F
barrier: 53 ± 1 kcal/mol
reaction energy: +14 ± 1 kcal/mol

reactant: C=C(C(=N)OC)C(C)(F)CC
product: C=C(C#N)C(C)(F)CC.CO
barrier: 66 ± 1 kcal/mol
reaction energy: +10 ± 1 kcal/mol

reactant: C=C(C(=N)OC)C(C)(F)CC
product: C=C(F)CC.C=C=C(N)OC
barrier: 83 ± 1 kcal/mol
reaction energy: +54 ± 1 kcal/mol

reactant: C=C(C(=N)OC)C(C)(F)CC
product: COC(=N)[C@@H]1CCC[C@@]1(C)F
barrier: 103 ± 1 kcal/mol
reaction energy: -17 ± 1 kcal/mol

reactant: C=C(C(=N)OC)C(C)(F)CC
product: C=CC(C)(F)CC.COC#N
barrier: 105 ± 1 kcal/mol
reaction energy: +28 ± 1 kcal/mol

---

reactant: Cc1cnc[nH]1.[C-]#[N+]CC=N
product: CC1([C]/N=C\C=N)CN=CN1
barrier: 44 ± 1 kcal/mol
reaction energy: +18 ± 1 kcal/mol

reactant: Cc1cnc[nH]1.[C-]#[N+]CC=N
product: C=CN.Cc1cncn1C#N
barrier: 53 ± 1 kcal/mol
reaction energy: -8 ± 1 kcal/mol

---

reactant: CN(CO)CC1CCBO1
product: C[NH+]1CO[BH-]2CCC(C1)O2
barrier: 28 ± 1 kcal/mol
reaction energy: +5 ± 1 kcal/mol

reactant: CN(CO)CC1CCBO1
product: CN(CO)CC1=[O+][BH2-]CC1
barrier: 65 ± 1 kcal/mol
reaction energy: +34 ± 1 kcal/mol

reactant: CN(CO)CC1CCBO1
product: CN(/C=C/CCBO)CO
barrier: 69 ± 1 kcal/mol
reaction energy: +5 ± 1 kcal/mol

---

reactant: C=C[SiH](C)OCN
product: C=C[SiH](C)N.C=O
barrier: 42 ± 1 kcal/mol
reaction energy: +26 ± 1 kcal/mol

reactant: C=C[SiH](C)OCN
product: C=C[SiH](C)O.C=N
barrier: 51 ± 1 kcal/mol
reaction energy: +16 ± 1 kcal/mol

reactant: C=C[SiH](C)OCN
product: C[SiH]1CCNCO1
barrier: 55 ± 1 kcal/mol
reaction energy: -14 ± 1 kcal/mol

reactant: C=C[SiH](C)OCN
product: C[C@@H]1NCO[Si@@H]1C
barrier: 63 ± 1 kcal/mol
reaction energy: -8 ± 1 kcal/mol

reactant: C=C[SiH](C)OCN
product: C[C@@H]1NCO[Si@H]1C
barrier: 63 ± 1 kcal/mol
reaction energy: -8 ± 1 kcal/mol

reactant: C=C[SiH](C)OCN
product: C=C[SiH2]C.NC=O
barrier: 65 ± 1 kcal/mol
reaction energy: +30 ± 1 kcal/mol

---

reactant: C=CC[SiH](C)SC
product: C/[Si-]=[S+]\C.C=CC
barrier: 58 ± 1 kcal/mol
reaction energy: +42 ± 1 kcal/mol

reactant: C=CC[SiH](C)SC
product: C=CC.C=[SiH]SC
barrier: 60 ± 1 kcal/mol
reaction energy: +52 ± 1 kcal/mol

reactant: C=CC[SiH](C)SC
product: C=CC[SiH2]C.C=S
barrier: 76 ± 1 kcal/mol
reaction energy: +51 ± 1 kcal/mol

reactant: C=CC[SiH](C)SC
product: CS[Si]1(C)CCC1
barrier: 81 ± 1 kcal/mol
reaction energy: -6 ± 1 kcal/mol

reactant: C=CC[SiH](C)SC
product: C.C=CC[Si](C)=S
barrier: 83 ± 2 kcal/mol
reaction energy: +9 ± 1 kcal/mol

reactant: C=CC[SiH](C)SC
product: C[C@@H]1CS[Si@@H](C)C1
barrier: 88 ± 1 kcal/mol
reaction energy: -20 ± 1 kcal/mol

reactant: C=CC[SiH](C)SC
product: C[C@@H]1CS[Si@H](C)C1
barrier: 90 ± 1 kcal/mol
reaction energy: -20 ± 1 kcal/mol

reactant: C=CC[SiH](C)SC
product: C[SiH]1CCCCS1
barrier: 99 ± 1 kcal/mol
reaction energy: -19 ± 1 kcal/mol

---

reactant: O=C(O)CC(=O)Oc1ccc(Cl)cc1
product: C=C(O)Oc1ccc(Cl)cc1.O=C=O
barrier: 34 ± 1 kcal/mol
reaction energy: +17 ± 1 kcal/mol

reactant: O=C(O)CC(=O)Oc1ccc(Cl)cc1
product: O=C(C=C(O)O)Oc1ccc(Cl)cc1
barrier: 67 ± 1 kcal/mol
reaction energy: +7 ± 1 kcal/mol

reactant: O=C(O)CC(=O)Oc1ccc(Cl)cc1
product: O=C=CC(=O)O.Oc1ccc(Cl)cc1
barrier: 68 ± 1 kcal/mol
reaction energy: +28 ± 1 kcal/mol

reactant: O=C(O)CC(=O)Oc1ccc(Cl)cc1
product: CC(=O)Oc1ccc(Cl)cc1.O=C=O
barrier: 74 ± 1 kcal/mol
reaction energy: -8 ± 1 kcal/mol

---

reactant: C#CC(=C)C#N.C1=CSCNO1
product: C#CC1(C#N)CC2[CH-][S+]1CNO2
barrier: 24 ± 1 kcal/mol
reaction energy: +18 ± 1 kcal/mol

---

reactant: CC1=C=CC=CS1
product: CC#C/C=C\C=S
barrier: 18 ± 1 kcal/mol
reaction energy: -3 ± 1 kcal/mol

reactant: CC1=C=CC=CS1
product: CC1=C2C=CC2S1
barrier: 60 ± 1 kcal/mol
reaction energy: +23 ± 1 kcal/mol

reactant: CC1=C=CC=CS1
product: C#C.C#CC(C)=S
barrier: 67 ± 1 kcal/mol
reaction energy: +45 ± 1 kcal/mol

---

reactant: CC[C@@H](F)C[C@@]([SiH3])(S)NC
product: CC[C@@H](F)C[C@@]([SiH3])([S-])[NH2+]C
barrier: 24 ± 1 kcal/mol
reaction energy: +9 ± 1 kcal/mol

reactant: CC[C@@H](F)C[C@@]([SiH3])(S)NC
product: CCC(C)F.CNC([SiH3])=S
barrier: 73 ± 1 kcal/mol
reaction energy: -3 ± 1 kcal/mol

---

reactant: [CH2+]/C=C\CC
product: [CH2+]C=C(C)C
barrier: 31 ± 1 kcal/mol
reaction energy: -12 ± 1 kcal/mol